[R]C=CC(C)=O with hydrogen chloride (addition): computed barriers against R (electronic energies, gas phase; relative to separate molecules; lowest routes found; ±2 kJ/mol)

R = hydroxymethyl: CC(=O)/C=C/CO.Cl → CC(O)(Cl)/C=C/CO

R,barrier relative to R = H / kJ/mol,reaction energy / kJ/mol
amino,-24,-9
4-pyridyl,-5,-24
hydroxymethyl,-2,-24
2-hydroxyethyl,-1,-21
H,0,-27
(R = H: 96 kJ/mol)